Easiest calculated reactions found for C=Cc1ccccn1, by partner (gas phase, electronic energies; relative to separate molecules; closed-shell steps only; from a machine-learned potential)

| partner | products | barrier (kJ/mol) | reaction energy (kJ/mol) |
|---|---|---|---|
| ozone | c1ccc(C2COOO2)nc1 | 12 ± 3 | -225 ± 3 |
| nitrone | CN1CC(c2ccccn2)CO1 | 51 ± 4 | -121 ± 4 |
| 1,3-butadiene | C1=CCC(c2ccccn2)CC1 | 82 ± 4 | -177 ± 4 |
| isoprene | CC1=CCC(c2ccccn2)CC1 | 84 ± 4 | -178 ± 4 |
| hydrogen fluoride | C=CC1=CC=CC(F)N1 | 133 ± 3 | 36 ± 3 |
| phosphine | C/C=C1/N=CC=CC1P | 152 ± 9 | 19 ± 3 |
| 1-methoxybutadiene | C=C[C@]12CC=C[C@H](OC)[C@H]1C=CC=N2 | 162 ± 4 | -7 ± 4 |
| silane | C=CC1=NCC=CC1[SiH3] | 179 ± 3 | 6 ± 3 |
| hydrazine | C=CC1(NN)C=CCC=N1 | 185 ± 3 | 56 ± 3 |
| ammonia | NCCc1ccccn1 | 215 ± 3 | -55 ± 3 |